Computed reactions, easiest found (gas phase, electronic energies; products apart; closed-shell steps only; machine-learned potential)

Reactions of CCC1=CC(C)(CC)CN1
1. CCC1=[NH+][CH-]C(C)(CC)C1; barrier 61.4 ± 0.7 kcal/mol, energy change 33.5 ± 0.7 kcal/mol
2. C=C.CCC1C=C(C)CN1; barrier 67.3 ± 0.7 kcal/mol, energy change 30.9 ± 0.7 kcal/mol
Reactions of CC(CN)OC(=O)CP(C)C
1. C=CCN.CP(C)CC(=O)O; barrier 51.5 ± 0.8 kcal/mol, energy change 20.2 ± 0.8 kcal/mol
2. C/C=C/N.CP(C)CC(=O)O; barrier 52.8 ± 0.8 kcal/mol, energy change 14.1 ± 0.8 kcal/mol
3. CC(CN)O/C(O)=C/P(C)C; barrier 73.5 ± 0.8 kcal/mol, energy change 22.7 ± 0.8 kcal/mol
4. C=C(C)OC(=O)CP(C)C.N; barrier 75.0 ± 0.8 kcal/mol, energy change 15.3 ± 0.8 kcal/mol
5. C=PC.CC(=O)OC(C)CN; barrier 94.6 ± 0.8 kcal/mol, energy change 30.0 ± 0.8 kcal/mol
6. C=N.CCOC(=O)CP(C)C; barrier 107.9 ± 0.8 kcal/mol, energy change 25.2 ± 0.8 kcal/mol
Reactions of CS[C@H]1C(=S)O[C@@H]1C
1. C/C=C/SC.O=C=S; barrier 39.1 ± 0.7 kcal/mol, energy change -16.0 ± 0.6 kcal/mol
2. C=S.CC1C=C(S)O1; barrier 55.4 ± 0.6 kcal/mol, energy change 49.1 ± 0.6 kcal/mol
Reactions of CC(=O)OC(C)CC1CC1
1. C=CCC1CC1.CC(=O)O; barrier 51.3 ± 0.4 kcal/mol, energy change 19.2 ± 0.4 kcal/mol
2. C/C=C/CC(C)OC(C)=O; barrier 72.8 ± 2.0 kcal/mol, energy change -7.7 ± 0.4 kcal/mol
3. C=C(O)OC(C)CC1CC1; barrier 73.1 ± 0.4 kcal/mol, energy change 28.9 ± 0.4 kcal/mol
Reactions of CCC1N[SiH2]1
1. C/C=C/[SiH2]N; barrier 54.3 ± 0.4 kcal/mol, energy change -30.8 ± 0.3 kcal/mol
2. C1=N[SiH2]1.CC; barrier 100.3 ± 0.4 kcal/mol, energy change 23.7 ± 0.3 kcal/mol
Reactions of C[C@H](C(=S)S)[C@@]1(N[SiH3])CS1
1. CC(C(=S)S)/C(CS)=N\[SiH3]; barrier 29.1 ± 0.7 kcal/mol, energy change 2.5 ± 0.7 kcal/mol
2. C/C(C(=S)S)=C(/CS)N[SiH3]; barrier 35.2 ± 0.7 kcal/mol, energy change -4.4 ± 0.7 kcal/mol
3. C[C@H](C(=S)S)[C@@H](C=S)N[SiH3]; barrier 37.2 ± 0.7 kcal/mol, energy change 4.9 ± 0.7 kcal/mol
Reactions of CC(=C=O)C(N)C(=N)O
1. C[C@H]1C(=O)OC(=N)[C@H]1N; barrier 35.1 ± 0.6 kcal/mol, energy change -26.9 ± 0.6 kcal/mol
2. CC1=C(O)N=C(O)C1N; barrier 39.3 ± 0.7 kcal/mol, energy change -11.3 ± 0.7 kcal/mol
3. CC1=C(O)OC(=N)C1N; barrier 52.4 ± 0.6 kcal/mol, energy change -5.9 ± 0.6 kcal/mol
4. C=C1C(=O)[C@](N)(O)[C@H]1N; barrier 69.3 ± 0.7 kcal/mol, energy change 12.8 ± 0.6 kcal/mol
Reactions of O=C1OC(Cl)CC1=S
1. Cl.O=C1OC=CC1=S; barrier 48.8 ± 0.6 kcal/mol, energy change 12.4 ± 0.6 kcal/mol
2. O=C1OC(Cl)C=C1S; barrier 63.5 ± 0.6 kcal/mol, energy change -7.0 ± 0.6 kcal/mol
3. O=CC(=S)CC(=O)Cl; barrier 73.9 ± 0.6 kcal/mol, energy change 7.7 ± 0.6 kcal/mol
Reactions of CC(C)(C(F)=S)C(N)S
1. CC(C)(C(F)=S)C([NH3+])[S-]; barrier 29.5 ± 0.6 kcal/mol, energy change 17.8 ± 0.6 kcal/mol
2. CC(C)=C(F)S.NC=S; barrier 32.9 ± 0.6 kcal/mol, energy change 12.5 ± 0.6 kcal/mol
3. CC1(C)[C@H](N)S[C@@]1(F)S; barrier 35.3 ± 0.6 kcal/mol, energy change -1.1 ± 0.6 kcal/mol
Reactions of CC(=O)CC(C)OC(=O)CCCl
1. C=CCC(C)=O.O=C(O)CCCl; barrier 52.2 ± 0.8 kcal/mol, energy change 19.8 ± 0.8 kcal/mol
2. C=CC(=O)OC(C)CC(C)=O.Cl; barrier 61.3 ± 0.8 kcal/mol, energy change 18.6 ± 0.8 kcal/mol
3. C=C(O)CC(C)OC(=O)CCCl; barrier 69.8 ± 0.8 kcal/mol, energy change 12.2 ± 0.8 kcal/mol
4. CC(=O)CC(C)O.O=C=CCCl; barrier 78.6 ± 0.8 kcal/mol, energy change 39.5 ± 0.8 kcal/mol
5. C.CC(C=C=O)OC(=O)CCCl; barrier 90.7 ± 0.8 kcal/mol, energy change 26.2 ± 0.8 kcal/mol
Reactions of C[C@]12C[C@H]1[C@H](O)S[C@@]2(F)Br
1. CC12CC1C(O)[S+](Br)[C-]2F; barrier 40.0 ± 0.7 kcal/mol, energy change 27.2 ± 0.7 kcal/mol
2. C[C@]1([C@@](F)(S)Br)C[C@H]1C=O; barrier 52.1 ± 0.7 kcal/mol, energy change 13.7 ± 0.7 kcal/mol
3. CC1=C(F)S[C@@H](O)[C@@H]1CBr; barrier 54.7 ± 0.8 kcal/mol, energy change -4.9 ± 0.7 kcal/mol
4. C[C@H]1C[C@@H](C=O)S[C@@]1(F)Br; barrier 76.0 ± 0.7 kcal/mol, energy change -10.3 ± 0.7 kcal/mol
Reactions of C[C@H](O)[C@@H](CCF)N(C)CO
1. C=O.CN[C@H](CCF)[C@H](C)O; barrier 41.5 ± 0.8 kcal/mol, energy change 19.5 ± 0.8 kcal/mol
2. C=C[C@H]([C@H](C)O)N(C)CO.F; barrier 61.1 ± 0.8 kcal/mol, energy change 12.1 ± 0.8 kcal/mol
3. CC=O.CN(CO)CCCF; barrier 94.3 ± 0.8 kcal/mol, energy change 13.8 ± 0.8 kcal/mol
4. C.CN(CO)C(C=O)CCF; barrier 97.6 ± 0.8 kcal/mol, energy change 13.4 ± 0.8 kcal/mol